Hydrogen shift, carried by another molecule, calculated (gas phase, no zero-point energy; relative to separate molecules; closed-shell steps only; ±0.6 kcal/mol)

barrier in kcal/mol
CCN=C=N.CS>>CCNC#N.CS  49.4
CCCN=C=N.CNC>>CCCNC#N.CNC  15.3
CN.O=C1C=C(Cl)C(=O)N1>>CN.O=C1C=C(Cl)C(O)=N1  11.1
CCO.N=C=NC[SiH3]>>CCO.N#CNC[SiH3]  40.3
CS.N=C=NCC=O>>CS.N#CNCC=O  41.6
C#CC1=CC(=O)NC1=O.C=CC=C>>C#CC1=CC(=O)N=C1O.C=CC=C  58.8